Computed reactions and barriers (gas phase, no zero-point energy; products apart)

C[Se:3]([CH2:2][CH2:1]c1ccccc1)=[O:4]>>C[Se:3][OH:4].c1ccc([CH:1]=[CH2:2])cc1
broken C1-H5, C2-Se3; formed O4-H5
activation energy 25 ± 1 kcal/mol; energy change 2 ± 1 kcal/mol

C[Se:1](CC[c:3]1ccc[cH:4][cH:5]1)=[O:2]>>C[Se:1]CC[C:3]1=CC=C[CH:4]1[CH:5]=[O:2]
broken Se1-O2, C3-C5; formed O2-C5, C3-C4
activation energy 98 ± 1 kcal/mol; energy change 2 ± 1 kcal/mol

C#C[CH2:1][CH2:2][Se:3](C)=[O:4]>>C#C[CH:1]=[CH2:2].C[Se:3][OH:4]
broken C1-H5, C2-Se3; formed O4-H5
activation energy 23 ± 1 kcal/mol; energy change 1 ± 1 kcal/mol

C[Se](CCC#[CH:2])=[O:1]>>C[Se+]1CC[C-]=[CH:2][O:1]1
formed O1-C2
activation energy 49 ± 2 kcal/mol; energy change 40 ± 2 kcal/mol

C[Se](=O)C[CH2:1][C:2]#[CH:3]>>C[Se](=O)C[CH:1]1[CH:2]=[CH:3]1
broken C1-H4; formed C1-C3, C2-H4
activation energy 79 ± 1 kcal/mol; energy change 20 ± 1 kcal/mol

C[Se:2](C[CH2:1]C#[CH:4])=[O:3]>>C[Se:2]C[CH:1]=C=[CH:4][OH:3]
broken C1-H5, Se2-O3; formed O3-C4, O3-H5
activation energy 82 ± 1 kcal/mol; energy change -27 ± 1 kcal/mol

C1CC(CC[Se]([CH3:1])=[O:2])C1>>C1CC(CC[Se+]([CH2-:1])[OH:2])C1
broken C1-H3; formed O2-H3
activation energy 41 ± 1 kcal/mol; energy change 20 ± 1 kcal/mol

C[Se:1](CC[CH:3]1CC[CH2:4]1)=[O:2]>>C[Se:1]CC[CH:3]1CC[CH2:4][O:2]1
broken Se1-O2, C3-C4; formed O2-C3, O2-C4
activation energy 83 ± 2 kcal/mol; energy change -40 ± 1 kcal/mol

C[Se:2]([CH2:1]CC1CCC1)=[O:3]>>C1CC(C[CH:1]=[O:3])C1.C[SeH:2]
broken C1-Se2, C1-H4, Se2-O3; formed C1-O3, Se2-H4
activation energy 101 ± 1 kcal/mol; energy change -13 ± 1 kcal/mol

OCCCC[Se]([CH3:1])=[O:2]>>OCCCC[Se+]([CH2-:1])[OH:2]
broken C1-H3; formed O2-H3
activation energy 41 ± 1 kcal/mol; energy change 20 ± 1 kcal/mol

C[Se]([CH2:1]CCCO)=[O:2]>>C[Se+]([CH-:1]CCCO)[OH:2]
broken C1-H3; formed O2-H3
activation energy 44 ± 1 kcal/mol; energy change 18 ± 1 kcal/mol

C[Se:1](CCC[CH2:3][OH:4])=[O:2]>>C[Se:1]CCC[CH:3]=[O:4].[OH2:2]
broken Se1-O2, C3-H5, O4-H6; formed O2-H5, O2-H6
activation energy 52 ± 1 kcal/mol; energy change -26 ± 1 kcal/mol

C[Se:1](CCCC[OH:3])=[O:2]>>C[Se:1]CCCC[O:3][OH:2]
broken Se1-O2, O3-H4; formed O2-O3, O2-H4
activation energy 64 ± 2 kcal/mol; energy change 30 ± 1 kcal/mol

CP(C)[CH2:1][CH2:2][Se:3](C)=[O:4]>>CP(C)[CH:1]=[CH2:2].C[Se:3][OH:4]
broken C1-H5, C2-Se3; formed O4-H5
activation energy 22 ± 1 kcal/mol; energy change 3 ± 1 kcal/mol

C[Se:1](CC[P:3](C)C)=[O:2]>>C[Se:1]CC[P:3](C)(C)=[O:2]
broken Se1-O2; formed O2-P3
activation energy 30 ± 1 kcal/mol; energy change -63 ± 1 kcal/mol

CP(C)CC[Se]([CH3:1])=[O:2]>>CP(C)CC[Se+]([CH2-:1])[OH:2]
broken C1-H3; formed O2-H3
activation energy 42 ± 1 kcal/mol; energy change 20 ± 1 kcal/mol

CP(C)C[CH2:1][Se](C)=[O:2]>>CP(C)C[CH-:1][Se+](C)[OH:2]
broken C1-H3; formed O2-H3
activation energy 43 ± 1 kcal/mol; energy change 19 ± 1 kcal/mol

C[Se:3]([CH2:2][CH2:1]c1ccc(Cl)cc1)=[O:4]>>C[Se:3][OH:4].Clc1ccc([CH:1]=[CH2:2])cc1
broken C1-H5, C2-Se3; formed O4-H5
activation energy 25 ± 1 kcal/mol; energy change 2 ± 1 kcal/mol